Calculated reaction energies (electronic energies, gas phase; products apart; closed-shell steps only; from a machine-learned potential, ±0.5 kcal/mol)

From CC(C)(C)C/C=C\Cl

| product | reaction energy (kcal/mol) |
|---|---|
| C=C(C)C.C=CCCl | +25 |
| C=C(Cl)CC(C)(C)C | 0 |


From CC/C=C/CCC(=O)O

| product | reaction energy (kcal/mol) |
|---|---|
| CCC1CCCC(=O)O1 | -7 |
| CC/C=C/CC.O=C=O | -4 |


From COC/C=C/CC1CO1

| product | reaction energy (kcal/mol) |
|---|---|
| C=CCCC1CO1.C=O | +10 |
| COC/C=C/CCC=O | -22 |
| COC/C=C/CC(C)=O | -28 |